Loss of methylamine, calculated (electronic energies, gas phase; products apart; closed-shell steps only)

barrier, reaction energy in kJ/mol
CNC1NCCS/C1=N\O>>CN.O/N=C1/C=NCCS1  218 ± 3  48 ± 3
C=CN(N)C(C)(O)NC>>C=CN(N)C(C)=O.CN  148 ± 3  -6 ± 3
C#CC(NC)(NO)C(=N)CC>>C#C/C(=N\O)C(=N)CC.CN  265 ± 9  13 ± 3
C=C[C@H](C)[C@@H](O)CN>>C=CC(C)C=O.CN  382 ± 2  68 ± 2
CC[C@H](O)[C@@H](C)NC>>C=CC(O)CC.CN  306 ± 2  95 ± 2
C/N=C\C(C)CN>>C=N/C=C/C.CN  261 ± 2  88 ± 2